Easiest reactions found, calculated (gas phase, no zero-point energy; reactants and products apart; closed-shell steps only; from a machine-learned potential, ±0.7 kcal/mol)

{"reactant": "CC(F)Cl.CCO", "reactions_kcal_mol": [{"product": "CCOC(C)Cl.F", "barrier": 63.3, "reaction_energy": -7.3}]}

---

{"reactant": "CCO.COC(=O)C(C)Cl", "reactions_kcal_mol": [{"product": "CCOC(=O)C(C)Cl.CO", "barrier": 38.7, "reaction_energy": -0.1}, {"product": "CCO[C@](O)(OC)[C@H](C)Cl", "barrier": 40.0, "reaction_energy": 0.1, "type": "addition"}, {"product": "CCO[C@](O)(OC)[C@@H](C)Cl", "barrier": 74.3, "reaction_energy": 0.9}]}

---

{"reactant": "CC(=O)NC(C)Cl.CCO", "reactions_kcal_mol": [{"product": "CCO[C@](C)(O)N[C@H](C)Cl", "barrier": 39.6, "reaction_energy": -1.9, "type": "addition"}]}